Isomers, calculated energies in kJ/mol (gas phase, no zero-point energy; best shapes found; from a machine-learned potential, ±1.8 kJ/mol)

isomer,energy
C=C1COCCC1CC(=O)O,0
C=CCOCC1CCC(=O)O1,58
C=CCOC/C=C/CC(=O)O,99